Isomers by computed energy, kcal/mol (electronic energies, gas phase; best shapes found; ±0.6 kcal/mol)

| isomer | energy |
|---|---|
| N=CN1CNCCC1P | 0.0 |
| N[C@@H]1P[C@H]2CCNCN12 | 6.6 |
| C=NCCC(P)/N=C/N | 10.7 |
| C=NCCC(P)NC=N | 10.9 |
| C=NCCC(P)/N=C\N | 11.9 |
| C=NCN(C=N)C(C)P | 16.9 |

---

| isomer | energy |
|---|---|
| C#C/C=C1/C[C@@H](C)O[C@@H]1Br | 0.0 |
| CC1CC(C=C=CBr)=CO1 | 0.6 |
| CC1C/C(=C/C#CBr)CO1 | 11.4 |
| C[C@@H]1C[C@]1(C=O)C=C=CBr | 11.6 |
| C=CCC(C=O)C=C=CBr | 13.0 |